Lowest calculated barriers found (gas phase, electronic energies; reactants and products apart; closed-shell steps only)

reaction, barrier, reaction energy (kcal/mol)
O=C=C=C1C=CS1>>O=C=C=C=CC=S  9.5 ± 0.5  -0.6 ± 0.5
O=C=C=C1C=CS1>>C#C.O=C=C=C=S  61.6 ± 2.1  12.1 ± 0.5
CC1CN(C)SO/C1=C(\O)F>>CC(CN(C)[S-])C(=O)C(=[OH+])F  17.1 ± 0.8  16.3 ± 2.1
CC1CN(C)SO/C1=C(\O)F>>C[C@H]1CN(C)S[C@@](O)(F)C1=O  21.6 ± 2.1  -22.9 ± 0.8
CC1CN(C)SO/C1=C(\O)F>>CC1CN(C)SOC1=C=O.F  62.1 ± 0.8  15.6 ± 0.8
CC1CN(C)SO/C1=C(\O)F>>C=C(C)/C(O/[SH]=N\C)=C(/O)F  71.0 ± 0.8  34.5 ± 0.8
O=C1OP1>>O=P.[C-]#[O+]  16.2 ± 0.3  -3.6 ± 0.3
O=C1OP1>>O=[C-][O+]=P  37.4 ± 2.0  35.9 ± 2.0
O=C1OP1>>OC1=PO1  79.2 ± 0.3  23.9 ± 2.0
C/N=C(F)/N=C(/Br)C(N)=S>>CN=C=NC1(Br)SC1=N.F  31.7 ± 0.7  34.6 ± 0.7
CCOBC=O.S=C=NCCCl>>CCOB(C=O)S/C=N/CCCl  21.7 ± 0.9  -27.4 ± 0.8
CCOBC=O.S=C=NCCCl>>CCOB(C=O)CCN=C=S.Cl  73.0 ± 0.8  -16.4 ± 0.8
CCOBC=O.S=C=NCCCl>>CCOB[C@H](O)[C@H](CCl)N=C=S  74.6 ± 0.8  -22.5 ± 0.8
CC(F)(F)C#N.C[C@H]1B[C@@H]1P>>CC(BCC(F)(F)C#N)CP  16.9 ± 0.8  -38.7 ± 0.8
C=C(Cl)C(O)/C(C)=C/C>>C=C(Cl)C1(O)[C@H](C)[C@H]1C  70.9 ± 0.6  5.8 ± 0.6
C=C(Cl)C(O)/C(C)=C/C>>C=CC(=O)/C(C)=C/C.Cl  71.7 ± 0.6  1.4 ± 0.6
C=C(Cl)C(O)/C(C)=C/C>>C[C@H]1C[C@]2(Cl)[C@H](O)[C@]12C  72.9 ± 2.1  9.3 ± 0.6
C=C=NC(C)C=C=S>>CC1C=C([S-])CC#[N+]1  17.6 ± 0.6  13.7 ± 2.1
C=C=NC(C)C=C=S>>C=CC=C=S.CC#N  34.2 ± 0.6  -10.1 ± 0.6
C=C=NC(C)C=C=S>>CC#N.CC=C=C=S  37.4 ± 0.6  -0.4 ± 0.6